Calculated start, saddle point and product (gas phase, electronic energies; machine-learned potential, ±0.6 kcal/mol)

C/C=C(\CBr)C(=N)CF → Br.C=CC(=C)C(=N)CF (loss of hydrogen bromide)

Start (Å)
C 0.016 -2.264 1.241
C -0.074 -1.454 -0.017
C -0.183 -0.116 -0.057
C -0.213 0.685 1.203
Br 1.606 1.078 1.843
C -0.221 0.592 -1.367
N -0.725 0.125 -2.443
C 0.399 1.965 -1.464
F -0.413 2.884 -0.802
H 0.166 -3.316 1.018
H 0.846 -1.923 1.861
H -0.894 -2.175 1.836
H -0.007 -1.986 -0.959
H -0.676 0.140 2.016
H -0.677 1.655 1.081
H -1.147 -0.788 -2.272
H 0.452 2.250 -2.510
H 1.380 2.002 -0.993

Saddle point (Å), 40.4 kcal/mol above the start
C 0.141 -2.072 1.259
C -0.115 -1.462 0.023
C -0.455 -0.092 -0.089
C -0.604 0.652 1.049
Br 1.913 0.195 2.330
C -0.376 0.536 -1.437
N -0.749 -0.033 -2.517
C 0.238 1.906 -1.564
F -0.555 2.849 -0.919
H 0.504 -3.092 1.241
H 1.068 -1.283 1.652
H -0.518 -1.852 2.093
H 0.231 -1.959 -0.876
H -0.817 0.189 1.999
H -0.646 1.729 1.014
H -1.140 -0.956 -2.328
H 0.293 2.168 -2.617
H 1.224 1.934 -1.101

Product (Å), 16.5 kcal/mol from the start
C -0.422 -2.175 1.079
C 0.099 -1.396 0.126
C -0.209 0.038 -0.031
C -0.303 0.849 1.033
Br 3.003 -0.761 2.530
C -0.378 0.546 -1.416
N -0.467 -0.191 -2.456
C -0.409 2.033 -1.655
F -1.515 2.605 -1.037
H -0.134 -3.211 1.174
H 1.846 -1.272 1.882
H -1.158 -1.792 1.774
H 0.804 -1.828 -0.578
H -0.133 0.471 2.031
H -0.556 1.893 0.931
H -0.427 -1.179 -2.207
H -0.485 2.211 -2.723
H 0.480 2.516 -1.247

Changing bonds at start, saddle and product (Å; atoms numbered as listed): C1–H11 1.09, 1.28, 2.57; C4–Br5 1.97, 2.86, 3.97; Br5–H11 3.10, 1.83, 1.42


N#C[C@@H]1CC[C@@H](Cl)C1=O → Cl.N#CC1CC=CC1=O (loss of hydrogen chloride)

Start (Å)
O -0.075 1.615 -1.876
C -0.086 0.920 -0.904
C -0.788 1.207 0.425
C -0.155 0.240 1.413
C 0.090 -1.012 0.563
C 0.631 -0.437 -0.753
Cl -0.685 2.907 0.882
C 0.475 -1.295 -1.918
N 0.329 -1.996 -2.826
H -1.845 0.975 0.285
H 0.793 0.651 1.763
H -0.786 0.056 2.276
H -0.845 -1.538 0.377
H 0.784 -1.709 1.025
H 1.692 -0.194 -0.643

Saddle point (Å), 59.9 kcal/mol above the start
O -0.899 1.272 -1.937
C -0.479 0.779 -0.929
C -1.023 1.022 0.447
C -0.598 0.004 1.306
C 0.167 -1.059 0.523
C 0.571 -0.332 -0.777
Cl 0.955 2.477 1.049
C 0.650 -1.197 -1.944
N 0.702 -1.914 -2.848
H -1.718 1.819 0.659
H 0.242 0.894 1.580
H -1.113 -0.219 2.230
H -0.482 -1.904 0.298
H 1.032 -1.429 1.066
H 1.526 0.178 -0.634

Product (Å), 7.7 kcal/mol from the start
O -0.818 1.440 -1.904
C -0.638 0.742 -0.941
C -1.368 0.755 0.340
C -0.904 -0.204 1.148
C 0.210 -1.014 0.546
C 0.462 -0.345 -0.817
Cl 2.031 2.066 1.457
C 0.431 -1.270 -1.941
N 0.390 -2.030 -2.810
H -2.174 1.444 0.538
H 0.758 2.090 1.549
H -1.280 -0.412 2.140
H -0.089 -2.056 0.436
H 1.100 -0.995 1.175
H 1.418 0.180 -0.825

Changing bonds at start, saddle and product (Å; atoms numbered as listed): C3–Cl7 1.76, 2.53, 3.81; C4–H11 1.09, 1.26, 2.86; Cl7–H11 2.84, 1.81, 1.28


CCNC(C)OC → C/C=N\CC.CO (loss of methanol)

Start (Å)
C 2.711 -0.693 1.084
C 1.382 -0.004 0.844
N 0.477 -0.922 0.154
C -0.759 -0.361 -0.303
C -1.615 0.138 0.847
O -0.489 0.682 -1.244
C -1.608 1.051 -2.015
H 3.177 -0.971 0.137
H 3.398 -0.034 1.612
H 2.573 -1.599 1.671
H 0.936 0.265 1.801
H 1.535 0.920 0.278
H 0.959 -1.312 -0.646
H -1.295 -1.157 -0.835
H -1.750 -0.659 1.574
H -2.596 0.446 0.489
H -1.148 0.991 1.334
H -1.249 1.683 -2.822
H -2.345 1.610 -1.434
H -2.097 0.171 -2.447

Saddle point (Å), 52.3 kcal/mol above the start
C 2.452 -0.604 0.996
C 1.133 0.078 1.296
N 0.057 -0.591 0.578
C -1.155 -0.129 0.502
C -1.639 1.016 1.312
O -0.442 -0.118 -1.667
C -0.852 -0.114 -2.993
H 2.685 -0.516 -0.064
H 3.254 -0.137 1.564
H 2.412 -1.659 1.258
H 0.910 0.042 2.363
H 1.174 1.126 0.994
H 0.270 -0.999 -0.365
H -1.837 -0.701 -0.101
H -1.799 0.699 2.345
H -2.581 1.379 0.916
H -0.915 1.828 1.318
H -0.666 0.847 -3.494
H -1.930 -0.321 -3.096
H -0.336 -0.885 -3.583

Product (Å), 7.7 kcal/mol from the start
C 2.169 -0.186 0.971
C 0.886 0.596 1.167
N -0.151 0.081 0.277
C -1.366 0.370 0.520
C -1.875 1.212 1.655
O 0.673 -1.533 -1.965
C -0.207 -1.198 -3.013
H 2.495 -0.133 -0.066
H 2.960 0.207 1.609
H 2.016 -1.235 1.218
H 0.566 0.549 2.211
H 1.047 1.652 0.928
H 0.404 -1.019 -1.186
H -2.103 -0.041 -0.167
H -1.758 0.685 2.602
H -2.929 1.440 1.521
H -1.318 2.146 1.730
H -0.213 -0.124 -3.218
H -1.233 -1.516 -2.808
H 0.132 -1.711 -3.910

Bond lengths, start to saddle to product (Å; atoms in order): N3–H13 1.01, 1.05, 1.91; C4–O6 1.43, 2.28, 3.74; O6–H13 2.54, 1.73, 0.97